[1,2] hydrogen shift, calculated (gas phase, electronic energies; closed-shell steps only)

(barrier, reaction energy; kcal/mol)
FC1=NNN1 | FC1=[NH+][N-]N1 | 51.4 ± 0.4 | 24.1 ± 0.4
C=C(C)N(C#CO)NC | C=C(C)[N+](=C=C[O-])NC | 53.7 ± 0.6 | -8.3 ± 0.7
COC1=CCNC1=O | COC1=C([O-])[NH+]=CC1 | 55.7 ± 0.6 | 41.9 ± 0.6
CO[C@@H](C)C1=CN[C@H]1C | CO[C@@H](C)[C@H]1C=[NH+][C-]1C | 57.4 ± 0.6 | 33.8 ± 0.6
N/C=C\O | N[C]CO | 60.6 ± 0.3 | 32.5 ± 0.3
CC/C=C\N | CCC[C]N | 63.8 ± 0.4 | 33.1 ± 0.4
N/C=C\O | NC[C]O | 66.8 ± 0.3 | 42.8 ± 0.3
C=C/C(=N\C)C(=C)OCC | C=C[C-]([NH+]=C)C(=C)OCC | 67.1 ± 0.7 | 17.6 ± 0.7
C=CCN1CNN=C1CCl | C=CCN1CN=[NH+][C-]1CCl | 68.3 ± 0.7 | 27.8 ± 0.7
C[C@@H]1C=NO[C@H](C)[C@@H]1O | C[C@@H]1[C]NO[C@H](C)[C@@H]1O | 74.4 ± 0.6 | 35.1 ± 0.6
C=C1OC(CF)CN1C | C=C1OC(CF)[CH-][NH+]1C | 84.6 ± 0.6 | 62.5 ± 0.6
FC1(CCBr)CCC=NC1 | FC1(CCBr)CC[C]NC1 | 85.8 ± 0.7 | 36.0 ± 0.7